Loss of acetylene, calculated barrier and reaction energy (electronic energies, gas phase; products apart; closed-shell steps only)

barrier, reaction energy in kcal/mol
C=CC(C#CF)ON → C#C.NOC=C=CF: 59.0 ± 0.6, 23.2 ± 0.6
C=CC(C)C(=C)BC → C#C.CB/C(C)=C/C: 68.1 ± 0.6, 36.7 ± 0.6
C#CC(C)(C=C)CCC → C#C.C=C=C(C)CCC: 68.2 ± 0.4, 36.3 ± 0.4
C=CC(C#CC)S/C=C/CC → C#C.CC=C=CS/C=C/CC: 71.4 ± 0.8, 38.6 ± 0.8
C=CC(S/C=C/C=O)C(C)(C)C → C#C.CC(C)(C)CS/C=C/C=O: 122.5 ± 0.8, 39.2 ± 0.8
C=CCC(=O)Oc1ccccc1 → C#C.CC(=O)Oc1ccccc1: 125.5 ± 0.5, 36.5 ± 0.5